Easiest reactions found, calculated (gas phase, electronic energies; products apart; ±2 kJ/mol)

C=C/C=C/COC#CC
* C=CC(C=C)C(C)=C=O, barrier 74 kJ/mol; energy change -134 kJ/mol
* C=C=CC=C.CC=C=O, barrier 182 kJ/mol; energy change -8 kJ/mol

---

C=C1NN=NN1CF
* N#N.N=C1CN1CF, barrier 156 kJ/mol; energy change -117 kJ/mol
* Cc1nnnn1CF, barrier 238 kJ/mol; energy change -103 kJ/mol
* C=C(/N=C/F)NN=N, barrier 340 kJ/mol; energy change +22 kJ/mol
* C=C(/N=C\F)NN=N, barrier 342 kJ/mol; energy change +27 kJ/mol

---

N#C[C@@]1(N)O[C@H]1O
* N#CC(=N)C(O)O, barrier 122 kJ/mol; energy change -54 kJ/mol
* N#CC(N)(O)C=O, barrier 160 kJ/mol; energy change -59 kJ/mol